Calculated barriers for different R in [R]CCl with hydrazine (substitution at carbon) (electronic energies, gas phase; relative to separate molecules; products in contact; closed-shell steps only; lowest routes found; ±0.5 kcal/mol)

R = oxiranyl: ClCC1CO1.NN → N[NH2+]CC1CO1.[Cl-]

| R | barrier (kcal/mol) | reaction energy (kcal/mol) |
|---|---|---|
| ethynyl | 48.1 | -12.3 |
| oxiranyl | 52.8 | -11.0 |
| hydroxymethyl | 53.4 | -9.4 |
| acetyl | 53.5 | -9.1 |
| difluoromethyl | 54.6 | -12.7 |